Calculated start, saddle point and product (gas phase, electronic energies; ±0.6 kcal/mol)

[O-]c1cccc(F)c1 → Oc1[c-]c(F)ccc1 ([1,3] hydrogen shift)

Start (Å)
C -0.197 1.374 -0.146
C 0.783 0.878 0.692
C 1.012 -0.497 0.843
C 0.192 -1.328 0.096
C -0.796 -0.892 -0.753
C -1.053 0.514 -0.926
O -1.952 0.954 -1.696
F 0.385 -2.680 0.215
H -0.351 2.442 -0.243
H 1.398 1.572 1.255
H 1.774 -0.899 1.493
H -1.395 -1.606 -1.303

Saddle point (Å), 54.2 kcal/mol above the start
C -0.184 1.340 -0.136
C 0.813 0.845 0.717
C 1.035 -0.519 0.862
C 0.230 -1.404 0.126
C -0.757 -0.995 -0.723
C -0.944 0.401 -0.834
O -1.943 0.580 -1.702
F 0.494 -2.741 0.308
H -0.351 2.404 -0.244
H 1.427 1.539 1.279
H 1.805 -0.901 1.520
H -1.823 -0.715 -1.643

Product (Å), 32.1 kcal/mol from the start
C -0.188 1.219 -0.144
C 0.827 0.830 0.730
C 1.095 -0.523 0.913
C 0.316 -1.435 0.200
C -0.701 -1.153 -0.679
C -0.904 0.222 -0.806
O -1.907 0.649 -1.668
F 0.644 -2.761 0.439
H -0.416 2.265 -0.306
H 1.404 1.578 1.261
H 1.875 -0.860 1.583
H -2.243 -0.198 -1.992

Bond lengths, start to saddle to product (Å; atoms in order): C5–H12 1.08, 1.44, 2.24; O7–H12 2.65, 1.30, 0.97


BrC[C@H]1C[C@]2(CN2)O1 → [CH2-]/[NH+]=C1\CC(CBr)O1 (ring opening)

Start (Å)
Br -2.185 -2.840 -0.928
C -0.741 -2.123 0.154
C -0.063 -1.018 -0.607
C -0.798 0.327 -0.683
C 0.364 0.839 0.143
C 1.153 2.072 0.152
N 0.288 1.672 1.305
O 0.994 -0.436 0.204
H -1.184 -1.759 1.076
H -0.061 -2.944 0.359
H 0.333 -1.383 -1.554
H -1.754 0.351 -0.165
H -0.893 0.755 -1.675
H 2.222 1.950 0.256
H 0.819 2.953 -0.374
H 0.860 1.268 2.039

Saddle point (Å), 43.5 kcal/mol above the start
Br -2.217 -2.921 -0.958
C -0.817 -2.266 0.216
C -0.005 -1.239 -0.520
C -0.644 0.144 -0.723
C 0.474 0.601 0.179
C 1.015 2.635 0.145
N 0.686 1.604 1.015
O 0.998 -0.673 0.383
H -1.307 -1.836 1.085
H -0.219 -3.123 0.505
H 0.475 -1.662 -1.399
H -1.641 0.247 -0.292
H -0.643 0.514 -1.742
H 1.907 2.522 -0.448
H 0.521 3.591 0.229
H 0.772 1.548 2.024

Product (Å), 28.7 kcal/mol from the start
Br -2.136 -2.736 -1.146
C -0.937 -2.077 0.233
C 0.222 -1.382 -0.421
C -0.058 0.005 -1.027
C 0.909 0.462 0.017
C 0.167 2.708 0.562
N 0.808 1.539 0.794
O 1.084 -0.807 0.608
H -1.509 -1.392 0.850
H -0.618 -2.935 0.814
H 0.786 -2.058 -1.061
H -1.082 0.359 -0.867
H 0.222 0.146 -2.067
H -0.268 2.845 -0.414
H 0.472 3.553 1.151
H 1.291 1.455 1.678

Changing bonds at start, saddle and product (Å; atoms numbered as listed): C5–C6 1.46, 2.10, 2.43


CNC(C)=C=NC(C)C → C=CC.CNC(C)C#N (loss of propene)

Start (Å)
C 2.473 2.096 0.684
N 1.109 1.847 0.219
C 0.420 0.848 0.978
C -0.122 1.267 2.311
C 0.238 -0.366 0.498
N 0.106 -1.508 0.064
C -1.023 -1.860 -0.823
C -2.113 -0.806 -0.881
C -0.448 -2.166 -2.196
H 2.444 2.463 1.708
H 2.923 2.868 0.065
H 3.104 1.201 0.658
H 1.128 1.582 -0.757
H 0.677 1.608 2.971
H -0.824 2.091 2.184
H -0.630 0.439 2.801
H -1.432 -2.780 -0.404
H -2.934 -1.154 -1.507
H -1.731 0.125 -1.303
H -2.503 -0.589 0.113
H -1.230 -2.526 -2.864
H 0.333 -2.919 -2.126
H -0.016 -1.262 -2.629

Saddle point (Å), 36.1 kcal/mol above the start
C 2.055 2.342 0.345
N 0.882 1.620 -0.144
C 0.383 0.607 0.723
C -0.035 1.068 2.092
C 0.818 -0.713 0.574
N 0.695 -1.839 0.221
C -1.229 -1.862 -0.718
C -1.787 -0.579 -0.523
C -0.735 -2.302 -2.059
H 1.789 2.916 1.229
H 2.380 3.042 -0.420
H 2.890 1.679 0.600
H 1.077 1.225 -1.054
H 0.814 1.348 2.716
H -0.686 1.936 1.991
H -0.577 0.275 2.604
H -1.491 -2.644 -0.019
H -1.957 0.008 -1.422
H -0.892 0.115 0.052
H -2.594 -0.507 0.199
H -1.571 -2.670 -2.659
H 0.000 -3.097 -1.968
H -0.283 -1.470 -2.598

Product (Å), -9.0 kcal/mol from the start
C 2.364 1.744 0.641
N 0.966 1.668 0.232
C 0.170 0.685 0.948
C -0.025 1.069 2.409
C 0.746 -0.681 0.851
N 1.237 -1.723 0.739
C -1.671 -1.658 -1.321
C -2.532 -0.642 -1.369
C -0.672 -1.975 -2.386
H 2.437 2.171 1.638
H 2.886 2.409 -0.042
H 2.873 0.773 0.641
H 0.919 1.465 -0.758
H 0.919 1.054 2.950
H -0.442 2.073 2.453
H -0.704 0.374 2.897
H -1.681 -2.314 -0.458
H -2.558 0.035 -2.213
H -0.802 0.637 0.457
H -3.243 -0.469 -0.572
H -0.869 -2.956 -2.817
H 0.336 -2.005 -1.973
H -0.705 -1.236 -3.187

Bond lengths, start to saddle to product (Å; atoms in order): N6–C7 1.48, 2.14, 3.56; C8–H19 1.09, 1.27, 2.82; C3–H19 3.22, 1.52, 1.09